Isomers by computed energy, kcal/mol (gas phase, no zero-point energy; best shapes found)

isomer,energy
CC/C=C(/C)CBCl,0.0
BCC(=C)C(Cl)CC,38.3 ± 0.6
CC[C@@H](Cl)[C@@]1(C)BC1,47.6 ± 0.6

isomer,energy
CC=C=PCC(C)=O,0.0
CC#CP1CC(C)O1,1.1 ± 0.6
CC#CPCC(C)=O,1.3 ± 0.6
C=C(O)CPC#CC,13.3 ± 0.6
CC1=C=PCC(C)O1,20.3 ± 0.6
CC1=C=PCC1(C)O,33.9 ± 2.1

isomer,energy
CC1CCC=PC1,0.0
C=C(C)C/P=C/C,19.3 ± 0.5
C=CPCC(=C)C,21.8 ± 0.5
C=C(C)CCC=P,23.5 ± 0.5

isomer,energy
COP1CCO1,0.0
C=COPOC,8.1 ± 0.4
COPCC=O,11.5 ± 0.4
COP1CC1O,21.7 ± 0.4